Addition: 10 computed examples (gas phase, no zero-point energy; relative to separate molecules; closed-shell steps only; ±0.6 kcal/mol)

barrier, reaction energy in kcal/mol
- C1=CCC=C1.COCC=O → COCCOC1C=CC=C1: 45, -1
- CSC=O.c1c[nH]cn1 → CSC(=O)C1C=NCN1: 52, 0
- NCC=O.c1cc[nH]c1 → N/C=C\OC1C=CNC1: 42, 14
- Cl.FC(F)(F)c1ccc(-c2ccco2)cc1 → FC(F)(F)C1=CCC(Cl)(c2ccco2)C=C1: 48, 20
- C=CC=C.O=Cc1ccncc1 → C=C=CCOCc1ccncc1: 53, 11
- Brc1ccco1.C#N → N#C[C@H]1C=C[C@H](Br)O1: 45, -11
- C=CCc1ccco1.CCO → C=CCC1=CC(OCC)CO1: 57, 0
- Cl.N#Cc1ccc(-c2ccco2)cc1 → N=C(Cl)c1ccc(-c2ccco2)cc1: 35, -5
- C=COC.CC(C)(C)C=O → COC(C)C(=O)C(C)(C)C: 87, -24
- O=C[SiH3].c1ccncc1 → O=C[SiH2]N1C=CC=CC1: 44, -10